Calculated barriers for different R in [R][SiH2]C (loss of hydrogen) (gas phase, no zero-point energy; closed-shell steps only; lowest routes found; from a machine-learned potential)

R = aminomethyl: C[SiH2]CN → C=[SiH]CN.[H][H]

barrier, kJ/mol
C[SiH2]C(F)F → C=[SiH]C(F)F.[H][H]: 401 ± 2
C[SiH2]Br → C=[SiH]Br.[H][H]: 379 ± 1
C[SiH2]F → C=[SiH]F.[H][H]: 366 ± 1
CC[SiH2]C → C=[SiH]CC.[H][H]: 382 ± 1
C[SiH2]C(C)C → C=[SiH]C(C)C.[H][H]: 381 ± 2
C[SiH2]S → C=[SiH]S.[H][H]: 371 ± 1
CO[SiH2]C → C=[SiH]OC.[H][H]: 355 ± 1
C[SiH2]C#N → C=[SiH]C#N.[H][H]: 408 ± 1
C[SiH2][SiH3] → C=[SiH][SiH3].[H][H]: 393 ± 1
C#C[SiH2]C → C#C[SiH]=C.[H][H]: 395 ± 1
C=C(C)[SiH2]C → C=[SiH]C(=C)C.[H][H]: 388 ± 2
C[SiH2]OC(F)(F)F → C=[SiH]OC(F)(F)F.[H][H]: 377 ± 2
CC#C[SiH2]C → C=[SiH]C#CC.[H][H]: 390 ± 2
C[SiH2]C1CC1 → C=[SiH]C1CC1.[H][H]: 383 ± 2
COC[SiH2]C → C=[SiH]COC.[H][H]: 391 ± 2
C[SiH2]B(O)O → C=[SiH]B(O)O.[H][H]: 401 ± 2
C[SiH2]CCl → C=[SiH]CCl.[H][H]: 389 ± 1
C[SiH2]CF → C=[SiH]CF.[H][H]: 391 ± 1
C[SiH2]SC → C=[SiH]SC.[H][H]: 366 ± 1
C[SiH2]P(C)C → C=[SiH]P(C)C.[H][H]: 384 ± 2
C[SiH2]CC#N → C=[SiH]CC#N.[H][H]: 397 ± 2
C[SiH2]N(C)C → C=[SiH]N(C)C.[H][H]: 341 ± 1
C[SiH2]CO → C=[SiH]CO.[H][H]: 388 ± 1
C[SiH2]N → C=[SiH]N.[H][H]: 350 ± 1
C[SiH2]Cl → C=[SiH]Cl.[H][H]: 379 ± 1
C[SiH2]C(C)(C)C → C=[SiH]C(C)(C)C.[H][H]: 379 ± 2
C[SiH2][Si](C)(C)C → C=[SiH][Si](C)(C)C.[H][H]: 385 ± 2
C[SiH2]O → C=[SiH]O.[H][H]: 355 ± 1
C=C[SiH2]C → C=C[SiH]=C.[H][H]: 384 ± 1
C[SiH2]CN → C=[SiH]CN.[H][H]: 386 ± 1
C[SiH3] → C=[SiH2].[H][H]: 396 ± 1